Hydrogen shift, calculated reaction energy and barrier (gas phase, no zero-point energy; closed-shell steps only; from a machine-learned potential)

(reaction energy, barrier; kJ/mol)
C[C@H]1CCN[C@@H]1N=N → C[C@H]1[CH-]C[NH2+][C@@H]1N=N: 280 ± 2, 330 ± 2
CC1=C(Br)/C(=[O+]/Br)O[BH2-]1 → CC1=C(Br)C(OBr)OB1: -76 ± 3, 237 ± 3
CB1OCCN1N=C(C)C → C[BH-]1[O+]=CCN1N=C(C)C: 245 ± 3, 347 ± 3
CC(O)C1=CCCO1 → CC(O)C1=C[CH-]C[OH+]1: 296 ± 1, 353 ± 1
BC1=C(CO)NCO1 → [BH2-]=C1OC=[NH+]C1CO: 73 ± 2, 307 ± 2
BC1=C(CO)NCO1 → [BH2-]=C1[OH+]CN=C1CO: 142 ± 2, 278 ± 2
C=C1CC=NNC1C → C=C1CCN=[NH+][C-]1C: 49 ± 2, 183 ± 2
N=C1C=C=NC1 → N=C1[CH-][N+]#CC1: 9 ± 9, 273 ± 9
CN1CNC(=S)N1C → CN1CN=C([S-])[NH+]1C: 102 ± 2, 346 ± 2
C[C@H]1CCN[C@@H]1N=N → C[C-]1CC[NH2+]C1N=N: 294 ± 2, 327 ± 2